Easiest reactions found, calculated (gas phase, no zero-point energy; products apart; closed-shell steps only)

COC/C=C/C(O)OC(F)(F)F

| product | barrier (kcal/mol) | reaction energy (kcal/mol) |
|---|---|---|
| COC/C=C/C=O.OC(F)(F)F | 35 ± 1 | 6 ± 1 |
| COCC=C=CO.OC(F)(F)F | 57 ± 1 | 32 ± 1 |
| C=C=CC(O)OC(F)(F)F.CO | 79 ± 1 | 28 ± 1 |
| C=CCOC.O=COC(F)(F)F | 86 ± 1 | 11 ± 1 |
| COCC=C=COC(F)(F)F.O | 86 ± 1 | 34 ± 1 |


CC#CC(O)/C=C\P(C)C

| product | barrier (kcal/mol) | reaction energy (kcal/mol) |
|---|---|---|
| C=C=C1[C@@H](CP(C)C)[C@H]1O | 54 ± 1 | 16 ± 1 |
| C.CC#C/C(O)=C\C=P\C | 69 ± 1 | 10 ± 1 |
| C=C=C=C/C=C\P(C)C.O | 72 ± 1 | 15 ± 1 |
| CC#CC=C=CP(C)C.O | 76 ± 1 | 17 ± 1 |
| C/C=C1/OC1/C=C\P(C)C | 78 ± 1 | 3 ± 1 |


C=CC(O)/C=C/F

| product | barrier (kcal/mol) | reaction energy (kcal/mol) |
|---|---|---|
| O[C@@H]1[C@@H]2C[C@H](F)[C@H]12 | 52 ± 1 | 7 ± 1 |
| C#C.O/C=C/CF | 74 ± 1 | 35 ± 1 |
| C=C[C@@H]1O[C@H]1CF | 76 ± 1 | 9 ± 1 |
| O[C@@H]1C=C[C@H](F)C1 | 78 ± 2 | -22 ± 1 |
| C#CC(O)C=C.F | 79 ± 1 | 26 ± 1 |
| C[C@@H]1/C(=C/F)[C@@H]1O | 82 ± 1 | 17 ± 1 |
| C=CC=O.C=CF | 83 ± 1 | 11 ± 1 |
| C=C.O=C/C=C/F | 88 ± 1 | 12 ± 1 |


COC/C=C/C(O)N(C)C

| product | barrier (kcal/mol) | reaction energy (kcal/mol) |
|---|---|---|
| CNC.COC/C=C/C=O | 37 ± 1 | 11 ± 1 |


OC(/C=C/Oc1ccccc1)C(F)(F)F

| product | barrier (kcal/mol) | reaction energy (kcal/mol) |
|---|---|---|
| C=COc1ccccc1.O=CC(F)(F)F | 72 ± 1 | 24 ± 1 |


N#C/C=C/C(O)CF

| product | barrier (kcal/mol) | reaction energy (kcal/mol) |
|---|---|---|
| C=C(O)/C=C/C#N.F | 68 ± 1 | 4 ± 1 |
| N#C/C=C/C=C/F.O | 77 ± 1 | 10 ± 1 |
| N=C=C[C@@H]1O[C@H]1CF | 88 ± 1 | 38 ± 1 |
| C=CC#N.O=CCF | 95 ± 1 | 20 ± 1 |
| N=C=C/C=C(\O)CF | 98 ± 1 | 20 ± 1 |
| N=C=C[C@@H]1[C@@H](O)[C@H]1F | 100 ± 1 | 39 ± 1 |
| CF.N#C/C=C/C=O | 109 ± 1 | 17 ± 1 |


COC(O)/C=C/CF

| product | barrier (kcal/mol) | reaction energy (kcal/mol) |
|---|---|---|
| CO.O=C/C=C/CF | 45 ± 1 | 12 ± 1 |
| C=O.O/C=C/CCF | 51 ± 1 | 14 ± 1 |
| C=C/C=C(/O)OC.F | 78 ± 1 | 6 ± 1 |
| COC=C=CCF.O | 80 ± 1 | 30 ± 1 |
| CO/C=C/C=C/F.O | 83 ± 1 | 12 ± 1 |


COC(=O)/C=C\C(O)S(C)(=O)=O

| product | barrier (kcal/mol) | reaction energy (kcal/mol) |
|---|---|---|
| CO/C(O)=C/C=C(/O)S(C)(=O)=O | 41 ± 1 | 24 ± 1 |


O[C@@H](/C=C/[C@@H]1CO1)c1ccc(Cl)cc1

| product | barrier (kcal/mol) | reaction energy (kcal/mol) |
|---|---|---|
| O=CC/C=C/C(O)c1ccc(Cl)cc1 | 52 ± 2 | -22 ± 1 |
| CC(=O)/C=C/C(O)c1ccc(Cl)cc1 | 63 ± 2 | -30 ± 1 |
| Clc1ccc([C@H]2O[C@@H]2C[C@@H]2CO2)cc1 | 71 ± 1 | 8 ± 1 |


CC#CC(O)/C=C/S(C)=O

| product | barrier (kcal/mol) | reaction energy (kcal/mol) |
|---|---|---|
| CC#CC1OC1[CH-][S+](C)O | 46 ± 1 | 34 ± 1 |
| CC#CC(O)/C=[C-]/[S+](C)O | 51 ± 1 | 36 ± 1 |
| [CH2-][S+](O)/C=C/C(O)C#CC | 53 ± 1 | 31 ± 1 |
| CS[C@@H]1[C@@H]2[C@H](O)[C@]21C(C)=O | 60 ± 1 | -15 ± 1 |
| C=S(=O)=CCC(O)C#CC | 73 ± 1 | 43 ± 1 |


C[Si](C)(C)/C=C/C(O)CC#N

| product | barrier (kcal/mol) | reaction energy (kcal/mol) |
|---|---|---|
| C=C=N.C[Si](C)(C)/C=C/C=O | 50 ± 1 | 39 ± 1 |
| C=C=NC(/C=C/O)[Si](C)(C)C | 52 ± 1 | 31 ± 1 |
| C[Si](C)(C)/C=C/C=C/C#N.O | 64 ± 1 | 9 ± 1 |
| C[Si](C)(C)C[C@@H]1O[C@H]1CC#N | 69 ± 1 | 10 ± 1 |
| CC#N.C[Si](C)(C)/C=C/C=O | 77 ± 2 | 11 ± 1 |
| C[Si](C)(C)/C=C/C1CC(=N)O1 | 80 ± 1 | 13 ± 1 |
| C[Si](C)(C)/N=C1\C=CC(O)C1 | 84 ± 1 | -12 ± 1 |
| C[Si](C)(C)C1=CC(O)CC1=N | 92 ± 1 | -5 ± 1 |


N#C/C=C\C(O)c1ccccc1

| product | barrier (kcal/mol) | reaction energy (kcal/mol) |
|---|---|---|
| N#C[C@@H]1[C@H]2C=C[C@]3(C=C2)[C@@H]1[C@@H]3O | 71 ± 1 | 65 ± 1 |
| O/C=C/C=C=Nc1ccccc1 | 81 ± 1 | 27 ± 1 |
| C=CC#N.O=Cc1ccccc1 | 84 ± 1 | 13 ± 1 |